Lowest calculated barriers found (gas phase, no zero-point energy; products apart, ions in contact)

C/C=C(/N=C/CCl)SN

| product | barrier (kJ/mol) | reaction energy (kJ/mol) |
|---|---|---|
| C[C@@H]1C(SN)=N[C@H]1CCl | 141 ± 3 | -9 ± 3 |
| CC=C=NC(CCl)[NH2+][S-] | 145 ± 3 | 100 ± 3 |
| C/C=C1/NC(CCl)NS1 | 200 ± 3 | -48 ± 3 |
| CC/C(=N\C=C/Cl)SN | 265 ± 3 | -21 ± 3 |


CO[C@@](O)(CN)[C@@](C)(N)Cl

| product | barrier (kJ/mol) | reaction energy (kJ/mol) |
|---|---|---|
| COC(O)(CN)C(C)=N.Cl | 69 ± 3 | 65 ± 3 |
| C=C([NH3+])C(O)(CN)OC.[Cl-] | 335 ± 3 | 72 ± 3 |
| CN.COC(=O)C(C)(N)Cl | 352 ± 3 | 19 ± 3 |


CC[C@@H](C)[C@](C)(F)NCN

| product | barrier (kJ/mol) | reaction energy (kJ/mol) |
|---|---|---|
| C=N[C@@](C)(F)[C@H](C)CC.N | 218 ± 3 | 56 ± 3 |
| C=N.CC[C@@H](C)[C@@](C)(N)F | 271 ± 3 | 70 ± 3 |
| C=CC(C)(F)NCN.CC | 489 ± 3 | 101 ± 3 |


C=C(CC)N(C)C(C)O

| product | barrier (kJ/mol) | reaction energy (kJ/mol) |
|---|---|---|
| CC/C(C)=N/C.CC=O | 177 ± 3 | 35 ± 3 |
| C=C(CC)NC.CC=O | 184 ± 3 | 49 ± 3 |
| C=CN(C)C(=C)CC.O | 237 ± 3 | 58 ± 3 |
| C=CO.CC/C(C)=N/C | 241 ± 3 | 74 ± 3 |
| [CH-]=C(CC)[NH+](C)C(C)O | 300 ± 3 | 283 ± 3 |
| C.C=C(CC)N(C)C=O | 323 ± 3 | -10 ± 3 |
| C=C([CH-]C)[NH+](C)C(C)O | 335 ± 3 | 211 ± 3 |
| CCC(CC)=NC(C)O | 367 ± 9 | -38 ± 3 |